Isomers, calculated energies in kcal/mol (gas phase, no zero-point energy; best shapes found; machine-learned potential, ±0.5 kcal/mol)

| isomer | energy |
|---|---|
| C1=C[C@H]2CO[C@H](C2)O1 | 0 |
| OCC1C=COC=C1 | 10 |
| C=C/C(=C\C=O)CO | 15 |
| C1=C[C@H]2CO[C@H]2CO1 | 24 |

---

| isomer | energy |
|---|---|
| [N-]=[N+]=NCCCCCO | 0 |
| N=N/N=C/CCCCO | 9 |
| N=N/N=C\CCCCO | 12 |